Computed barriers and reaction energies (gas phase, no zero-point energy; relative to the pair in contact; products in contact; ±0.05 eV)

reactant: C[S-:2].O=C[CH2:1]c1ccc(C(F)(F)F)cc1
product: C[SH:2].[O-]/C=[CH:1]\c1ccc(C(F)(F)F)cc1
bonds: broken C1-H3; formed H3-S2
reaction energy: -0.29 eV
barrier: 0.19 eV

reactant: C[S-:3].O=[CH:1][CH2:2]c1ccc(C(F)(F)F)cc1
product: C[S:3][CH:1]=O.FC(F)(F)c1ccc([CH2-:2])cc1
bonds: broken C1-C2; formed C1-S3
reaction energy: 0.68 eV
barrier: 0.99 eV

reactant: O=[CH:1]Cc1ccc(C(F)(F)F)cc1.[CH3:2][S-:3]
product: [O-][CH:1](Cc1ccc(C(F)(F)F)cc1)[CH2:2][SH:3]
bonds: broken C2-H4; formed C1-C2, S3-H4
reaction energy: 0.27 eV
barrier: 3.08 eV